Substituent effects on [R]CC(=O)C=CO (loss of methylamine), computed (gas phase, no zero-point energy; products apart; closed-shell steps only; lowest routes found)

R = amino: NCC(=O)/C=C\O → CN.O=C=CC=O

| R | barrier (kcal/mol) | reaction energy (kcal/mol) |
|---|---|---|
| methoxymethyl | 67.5 ± 0.4 | 25.9 ± 0.4 |
| chloro | 65.5 ± 0.5 | 24.2 ± 0.5 |
| chloromethyl | 65.9 ± 0.6 | 25.5 ± 0.6 |
| methylthio | 71.2 ± 0.6 | 26.9 ± 0.6 |
| phenoxy | 68.5 ± 0.5 | 26.0 ± 0.5 |
| cyano | 61.0 ± 0.6 | 22.3 ± 0.6 |
| acetoxy | 68.4 ± 0.5 | 25.8 ± 0.4 |
| dimethylamino | 67.7 ± 0.7 | 26.7 ± 0.6 |
| aminomethyl | 67.3 ± 0.6 | 26.9 ± 0.6 |
| fluoro | 68.4 ± 0.5 | 26.0 ± 0.5 |
| amino | 68.1 ± 0.5 | 28.3 ± 0.5 |
| propargyl | 67.1 ± 0.4 | 26.4 ± 0.4 |
| 2-thienyl | 63.7 ± 0.8 | 25.2 ± 0.8 |
| cyanomethyl | 66.7 ± 0.7 | 25.9 ± 0.6 |
| methyl | 66.8 ± 0.3 | 26.6 ± 0.3 |
| dihydroxyboryl | 66.2 ± 0.7 | 29.2 ± 0.6 |